Isomers, calculated energies in kcal/mol (electronic energies, gas phase; best shapes found)

isomer,energy
NC1=C(S)CCC1=O,0.0
N=C1C(=O)CCC1S,12.1 ± 0.6
NC1=C(O)CC=C1S,21.3 ± 0.6
N/C=C(\S)CC=C=O,32.0 ± 0.6
N[C@]12C(=O)C[C@H]1[C@H]2S,41.3 ± 0.6

---

isomer,energy
CC(=C=CO)C(C)C=O,0.0
C=CC(O)OCC#CC,16.0 ± 0.4
CC1=C=CO[C@H](O)[C@@H]1C,19.0 ± 0.4

---

isomer,energy
CNC1=C(SC)SCC1,0.0
C=CC(NC)C(=S)SC,14.7 ± 0.6
C=C/C(NC)=C(\S)SC,19.0 ± 0.6
C=C[C@]1(NC)S[C@H]1SC,22.0 ± 0.6
C=C[C@H](N=C)[C@H](S)SC,24.1 ± 0.6

---

isomer,energy
S[C@H]1CCC2=NCN[C@H]21,0.0
C=N[C@@H]1CC[C@H](S)C1=N,8.6 ± 0.6
C=N[C@@H]1C(=N)CC[C@@H]1S,8.6 ± 0.6
S=CCCC1=NCNC1,11.8 ± 0.6
[CH2-][N+]#CCCC(S)C=N,54.4 ± 0.6

---

isomer,energy
CC1COC/C(=N\O)C1,0.0
C=C(C)C/C(CO)=N/O,10.1 ± 0.6
C=C1CC(CO)N(O)C1,10.8 ± 0.6

---

isomer,energy
C=CC(C(C)C)S(C)=O,0.0
CSOC/C=C/C(C)C,2.4 ± 0.6
C=C[C-](C(C)C)[S+](C)O,24.0 ± 0.6
C=CC(C(C)C)[S+]([CH2-])O,26.8 ± 0.6

---

isomer,energy
C=C=CC#[N+]COC,0.0
C=CC1C#[N+]COC1,0.5 ± 0.6
C#CCC#[N+]COC,8.7 ± 0.6
C=C=C=C=NC[OH+]C,37.5 ± 0.6

---

isomer,energy
C=C1S[C@](C)(P)C[C@H]1C,0.0
C#C[C@H](C)C[C@@](C)(P)S,38.0 ± 0.6
C#CC(C)CC1(C)[PH3]S1,64.9 ± 0.6

---

isomer,energy
C[SiH](C)OC#CN,0.0
C[Si@H]1C[C@@H](N)[C]O1,11.4 ± 0.5
C[SiH](C)O[C]C=N,21.4 ± 0.5
C[SiH](C)C([O-])=C=[NH2+],22.9 ± 0.5
C[Si](C)=[O+]/[C-]=C/N,39.0 ± 2.1

---

isomer,energy
C=CC(c1cccs1)S(C)=O,0.0
CSOC/C=C\c1cccs1,2.7 ± 0.8
[CH2-]/C=C(/c1cccs1)[S+](C)O,22.5 ± 0.8
C=CC(c1cccs1)[S+]([CH2-])O,29.3 ± 0.8